Computed barriers for different R in [R]CC(=O)Cl with acetate (substitution at carbon) (gas phase, no zero-point energy; relative to the pair in contact; products in contact; lowest routes found; machine-learned potential, ±3 kJ/mol)

R = vinyl: C=CCC(=O)Cl.CC(=O)[O-] → C=CCC(=O)OC(C)=O.[Cl-]

| R | barrier (kJ/mol) | reaction energy (kJ/mol) |
|---|---|---|
| 2-thienyl | 5 | -79 |
| methylsulfonyl | 16 | -74 |
| nitro | 5 | -74 |
| vinyl | 7 | -88 |
| methylsulfinyl | 23 | -65 |
| carboxy | 87 | -3 |
| 2-furyl | 37 | -65 |
| cyanomethyl | 10 | -55 |
| chloro | 6 | -71 |
| phenyl | 2 | -97 |
| 4-pyridyl | 19 | -49 |
| methoxy | 4 | -76 |
| trifluoromethoxy | 4 | -75 |